Computed reactions, easiest found (electronic energies, gas phase; products apart; machine-learned potential)

**Cl[C@H]1[C@H]2CCN12**

| product | barrier (eV) | reaction energy (eV) |
|---|---|---|
| ClC1C=NCC1 | 0.95 ± 0.09 | -1.74 ± 0.02 |
| C=CC(Cl)N=C | 1.81 ± 0.09 | -0.80 ± 0.02 |
| ClC1CCC=N1 | 2.31 ± 0.02 | -1.81 ± 0.02 |
| ClC1C=CCN1 | 2.50 ± 0.09 | -1.58 ± 0.02 |

**C[C@H](N)[C@@]1(CBr)C=N1**

| product | barrier (eV) | reaction energy (eV) |
|---|---|---|
| [C-]#[N+][C@@H](CBr)[C@H](C)N | 1.83 ± 0.03 | -0.85 ± 0.02 |
| C=C(/N=C/Br)C(C)N | 2.12 ± 0.03 | -0.73 ± 0.02 |
| C[C@@H]1N[C@H]2N[C@]21CBr | 2.44 ± 0.02 | +0.06 ± 0.02 |
| BrCC1=CN1.CC=N | 2.77 ± 0.02 | +2.35 ± 0.02 |

**C=CC(C)ONO**

| product | barrier (eV) | reaction energy (eV) |
|---|---|---|
| C/C=C/C.O=NO | 1.36 ± 0.02 | -0.37 ± 0.02 |
| C=CC(C)O.N=O | 1.86 ± 0.02 | -0.03 ± 0.09 |
| C=CC(C)=O.NO | 2.13 ± 0.09 | -1.09 ± 0.02 |
| C[C@H]1ONO[C@@H]1C | 2.42 ± 0.02 | -0.56 ± 0.02 |